Calculated start, saddle point and product (gas phase, electronic energies; ±0.6 kcal/mol)

CC1NNC(=C(F)F)O1 → C=CNNC(=O)C(F)F

15
reactant, positions in Å
C 0.801 0.247 -1.728
C 0.938 0.628 -0.275
N -0.137 1.497 0.170
N -1.164 0.594 0.603
C -0.472 -0.600 0.941
C -0.988 -1.620 1.609
F -0.339 -2.735 1.886
F -2.235 -1.649 2.050
O 0.836 -0.547 0.558
H 0.959 1.120 -2.356
H -0.194 -0.151 -1.925
H 1.533 -0.517 -1.980
H 1.901 1.088 -0.064
H 0.159 1.988 1.005
H -1.805 0.450 -0.166

15
transition state, 38.0 kcal/mol above the reactant
C 0.438 0.046 -1.413
C 1.019 0.963 -0.507
N 0.221 1.633 0.377
N -0.730 0.783 1.033
C -0.184 -0.503 1.223
C -0.886 -1.547 0.521
F -0.640 -2.810 0.812
F -2.195 -1.389 0.263
O 0.995 -0.616 1.537
H -0.511 0.375 -1.832
H -0.028 -0.905 -0.737
H 1.118 -0.350 -2.154
H 2.085 1.130 -0.443
H 0.725 2.165 1.068
H -1.632 0.817 0.582

15
product, -20.1 kcal/mol relative to the reactant
C 0.860 1.024 -1.896
C 1.217 1.519 -0.714
N 0.508 1.379 0.496
N -0.458 0.382 0.495
C -0.140 -0.879 0.850
C -1.311 -1.856 0.880
F -1.665 -2.077 2.164
F -2.397 -1.342 0.242
O 0.973 -1.253 1.158
H -0.010 0.398 -2.017
H -1.040 -2.801 0.417
H 1.452 1.254 -2.768
H 2.088 2.151 -0.600
H 1.128 1.232 1.281
H -1.410 0.660 0.340

Bond lengths, start to saddle to product (Å; atoms in order): C1–H11 1.09, 1.26, 4.86; C2–O9 1.44, 2.58, 3.35; C6–H11 3.91, 1.65, 1.09


C#C[C@@](C)(CC)[Si@H](S)Br → C=C=C(C)CC.S=[SiH]Br

20
reactant, positions in Å
C 0.164 1.902 1.844
C -0.090 0.943 1.154
C -0.348 -0.239 0.336
C -1.398 -1.127 1.032
C -0.871 0.149 -1.061
C 0.044 1.035 -1.891
Si 1.277 -1.218 0.346
S 3.021 -0.093 -0.072
Br 1.193 -2.799 -1.198
H 0.358 2.750 2.453
H -1.097 -1.386 2.046
H -2.346 -0.592 1.085
H -1.553 -2.045 0.464
H -1.084 -0.777 -1.601
H -1.829 0.652 -0.908
H 0.326 1.931 -1.340
H 0.958 0.516 -2.174
H -0.463 1.343 -2.804
H 1.370 -1.895 1.647
H 2.629 0.904 0.739

20
transition state, 26.1 kcal/mol above the reactant
C 0.916 1.810 1.390
C 0.038 0.982 1.024
C -0.424 -0.164 0.391
C -1.297 -1.107 1.221
C -0.999 0.077 -1.014
C -0.173 0.994 -1.899
Si 1.428 -1.214 0.310
S 3.082 -0.068 0.414
Br 1.171 -2.425 -1.536
H 0.980 2.786 1.828
H -0.932 -1.206 2.241
H -2.317 -0.723 1.246
H -1.319 -2.095 0.762
H -1.126 -0.894 -1.491
H -2.003 0.490 -0.877
H -0.095 1.993 -1.472
H 0.837 0.611 -2.035
H -0.635 1.082 -2.880
H 1.180 -2.175 1.396
H 1.946 1.198 1.073

20
product, 13.2 kcal/mol relative to the reactant
C 1.029 1.580 1.502
C 0.274 0.692 0.909
C -0.649 -0.062 0.331
C -1.392 -1.124 1.094
C -1.102 0.191 -1.085
C -0.228 1.147 -1.878
Si 1.867 -1.341 0.344
S 3.529 -0.360 0.135
Br 1.030 -2.556 -1.299
H 0.569 2.450 1.955
H -1.055 -1.195 2.125
H -2.454 -0.880 1.086
H -1.276 -2.095 0.610
H -1.174 -0.772 -1.594
H -2.125 0.574 -1.018
H -0.174 2.122 -1.397
H 0.788 0.764 -1.968
H -0.629 1.282 -2.880
H 1.326 -1.931 1.575
H 2.104 1.466 1.547

Changing bonds at start, saddle and product (Å; atoms numbered as listed): C3–Si7 1.90, 2.13, 2.82; S8–H20 1.34, 1.82, 2.71; C1–H20 2.88, 1.24, 1.08